Partners for CSC(=O)CBr: lowest computed barriers found (gas phase, no zero-point energy; reactants and products apart; closed-shell steps only; machine-learned potential, ±0.03 eV)

| partner | products | barrier (eV) | reaction energy (eV) |
|---|---|---|---|
| hydrogen chloride | CSC(O)(Cl)CBr | 0.96 | +0.03 |
| phosphaethene | CPO/C(=C/Br)SC | 1.05 | -0.65 |
| N,N-dimethylvinylamine | CS/C(=C/Br)OC(C)N(C)C | 1.10 | +0.15 |
| hydrazine | CS.NNC(=O)CBr | 1.15 | -0.43 |
| cyclopentadiene | CS[C@]1(CBr)O[C@H]2C=C[C@@H]1C2 | 1.19 | -0.06 |
| 1-methoxybutadiene | CO[C@H]1C=CC[C@](CBr)(SC)O1 | 1.29 | -0.82 |
| hydrogen peroxide | CS(=O)C(=O)CBr.O | 1.39 | -1.72 |
| furan | CS[C@]1(CBr)O[C@@H]2C=C[C@H]1O2 | 1.46 | +0.66 |
| isoprene | CSC1(CBr)CC(C)=CCO1 | 1.46 | -0.54 |
| hydrogen fluoride | CSC(O)(F)CBr | 1.50 | +0.04 |
| ethanol | CCOC(=O)CBr.CS | 1.57 | -0.23 |
| boron trifluoride | CSB(F)F.O=C(F)CBr | 1.61 | +1.54 |
| methanol | COC(=O)CBr.CS | 1.61 | -0.22 |
| silane | CSC(CBr)O[SiH3] | 1.74 | -1.34 |
| hydrogen cyanide | CS/C(=C\Br)OC=N | 1.83 | +0.56 |
| 2-methoxybutadiene | C=C(OC)C(C)CSC(=O)CBr | 3.70 | -1.04 |